Easiest reactions found, calculated (gas phase, electronic energies; products apart; closed-shell steps only; machine-learned potential)

From CO[C@H](C)C(=O)[C@@H](C)Cl
- C=CC(=O)C(C)OC.Cl: barrier 258 ± 3 kJ/mol; reaction energy 74 ± 3 kJ/mol
- COC(C)/C(O)=C(/C)Cl: barrier 292 ± 3 kJ/mol; reaction energy 32 ± 3 kJ/mol
- C[C@@H](Cl)[C@@]1(O)CO[C@@H]1C: barrier 298 ± 9 kJ/mol; reaction energy 25 ± 3 kJ/mol
- CO/C(C)=C(\O)C(C)Cl: barrier 346 ± 3 kJ/mol; reaction energy 38 ± 3 kJ/mol